Easiest reactions found, calculated (gas phase, no zero-point energy; reactants and products apart; closed-shell steps only; ±0.5 kcal/mol)

product, barrier, reaction energy (kcal/mol)

Start: CSC=C=CN.OCCP
CS/C=C\C(N)OCCP	35	-28
CS/C=C(/CN)PCCO	51	-35

* * *

Start: COC=C=C(N)O
CO/C=C/C(N)=O	25	-38
C#CC(N)=O.CO	25	0
C#CC(=N)O.CO	36	11
CO/C=C/C(=N)O	39	-29
COC=C=C=O.N	41	4
C#CC(N)O.C=O	59	21
COC=C=C=N.O	64	17

* * *

Start: N=C1NC(N)NO1
N=C(N)O/N=C/N	47	-2
N.N=c1nc[nH]o1	54	12
N.N=c1[nH]cno1	57	-1
N=C1[N-]C(N)[NH2+]O1	64	32

* * *

Start: COCC1(O)CCC1=O
C=C(O)COC.C=C=O	53	21
CCC(=O)COC.[C-]#[O+]	71	-10
CO/C=C1\CCC1=O.O	76	9
COCC1=CCC1=O.O	77	16
CCC(=O)C(=O)COC	81	-11
COC.O=C1CCC1=O	99	19